[1,2] shift of a group, calculated reaction energy and barrier (gas phase, no zero-point energy; closed-shell steps only; machine-learned potential)

(reaction energy, barrier; kcal/mol)
C[C@@]1(C=O)NC[C@]1(C)N → CC1=[NH+]C[C@](C)(N)[C@H]1[O-]: +19.2 ± 0.7, 32.8 ± 0.6
CC1CCNNS1 → CC1CCNS1=N: +5.6 ± 0.5, 50.1 ± 2.1
O=[N+]([O-])CS(=O)(=O)O → O=NOCS(=O)(=O)O: -1.5 ± 0.6, 67.2 ± 0.6
C=C([O-])B(O)O → O=[C-]CB(O)O: +26.6 ± 0.4, 42.0 ± 0.4
CC1=C(Cl)C1=S → CC1=C(Cl)[C]S1: +35.6 ± 0.5, 68.3 ± 2.0
CC1=CC[C@H](N)[C@H]1SF → CC1=CCC(N)[CH-][S+]1F: +21.7 ± 0.6, 61.5 ± 0.6